Substituent effects on [R]C(O)(O)CSC (loss of water), computed (gas phase, electronic energies; products apart; lowest routes found; machine-learned potential, ±0.03 eV)

R = 2-thienyl: CSCC(O)(O)c1cccs1 → CSCC(=O)c1cccs1.O

barrier, reaction energy (eV)
- methylthio  1.79  -0.06
- 2-thienyl  1.89  0.21
- tert-butyl  2.02  0.42
- isopropyl  2.03  0.40
- acetamido  2.07  0.31
- H  2.16  0.53